Easiest reactions found, calculated (gas phase, no zero-point energy; ±0.6 kcal/mol)

From C[C@@H](F)C1=CN[C@@H]1C

| product | barrier (kcal/mol) | reaction energy (kcal/mol) | kind |
|---|---|---|---|
| C/C=C(/C=N)C(C)F | 27.8 | -19.2 | ring opening |
| C/C=C(\C=N)C(C)F | 32.7 | -19.1 | ring opening |